[1,4] hydrogen shift, calculated barrier and reaction energy (gas phase, electronic energies; closed-shell steps only)

barrier, reaction energy in kJ/mol
C=C(S)C(C=O)S/C(N)=N/C → C=C(S)/C(=C/[O-])SC(=[NH2+])NC: 71 ± 3, 30 ± 3
OC[C+]1CCCC1 → [OH2+]CC1=CCCC1: 94 ± 1, 4 ± 1
C#CCCN/C=C/N(C)S → C#CCCNC/C=[N+](/C)[S-]: 120 ± 3, -12 ± 3
S=C1C/C(=C/S)SCO1 → S=C1C/C(=C/[S-])[SH+]CO1: 174 ± 3, 155 ± 3
C=CC(C)C(=O)C(=S)CC → C=C/C(C)=C(/[O-])C(=[SH+])CC: 200 ± 9, 158 ± 9
C=N/C(C)=C/SCC → C=C(/C=[S+]/CC)[N-]C: 289 ± 9, 199 ± 9